Computed reactions, easiest found (gas phase, no zero-point energy; reactants and products apart; closed-shell steps only; machine-learned potential)

Reactant: C[C@]1(F)CCC(=O)[C@]1(C)CCl
Product: C=C1CCC(=O)C1(C)CCl.F
Barrier: 2.45 ± 0.03 eV
Reaction energy: 0.76 ± 0.03 eV

Reactant: C[C@]1(F)CCC(=O)[C@]1(C)CCl
Product: CC1=CCC(=O)C1(C)CCl.F
Barrier: 2.49 ± 0.03 eV
Reaction energy: 0.55 ± 0.03 eV

Reactant: C[C@]1(F)CCC(=O)[C@]1(C)CCl
Product: C[C@]1(F)CC=C(O)[C@]1(C)CCl
Barrier: 3.37 ± 0.03 eV
Reaction energy: 0.54 ± 0.03 eV

Reactant: C[C@]1(F)CCC(=O)[C@]1(C)CCl
Product: C[C@]12[C@@H](Cl)[C@@]1(O)CC[C@]2(C)F
Barrier: 3.37 ± 0.03 eV
Reaction energy: 0.89 ± 0.03 eV

Reactant: C[C@]1(F)CCC(=O)[C@]1(C)CCl
Product: C[C@@H](CCl)[C@@](C)(F)CC=C=O
Barrier: 3.66 ± 0.03 eV
Reaction energy: 1.07 ± 0.03 eV

Reactant: C[C@]1(F)CCC(=O)[C@]1(C)CCl
Product: C=C[C@](C)(F)[C@](C)(C=O)CCl
Barrier: 4.20 ± 0.04 eV
Reaction energy: 1.27 ± 0.03 eV

Reactant: C[C@]1(F)CCC(=O)[C@]1(C)CCl
Product: C=C(F)CCC(=O)C(C)CCl
Barrier: 4.66 ± 0.04 eV
Reaction energy: 0.89 ± 0.03 eV


Reactant: C=NC1BC1.CS[Si]1(C)CS1
Product: C=N/C=C/[BH2-][S+](C)[Si]1(C)CS1
Barrier: 1.74 ± 0.03 eV
Reaction energy: -1.44 ± 0.03 eV

Reactant: C=NC1BC1.CS[Si]1(C)CS1
Product: CS[Si](C)(/C=N/C1BC1)SC
Barrier: 2.52 ± 0.04 eV
Reaction energy: -1.13 ± 0.03 eV


Reactant: CN1CC=C=CC1S
Product: C[NH+]1CC=C=CC1[S-]
Barrier: 1.14 ± 0.02 eV
Reaction energy: 0.55 ± 0.03 eV


Reactant: C/N=C\N=C1\COOS1
Product: C=N/C=N\C1COOS1
Barrier: 1.62 ± 0.03 eV
Reaction energy: 0.31 ± 0.03 eV


Reactant: C#CC/C=C\N
Product: C=C1CC1C=N
Barrier: 2.14 ± 0.02 eV
Reaction energy: 0.09 ± 0.02 eV

Reactant: C#CC/C=C\N
Product: C#C.C=CC=N
Barrier: 2.47 ± 0.02 eV
Reaction energy: 1.03 ± 0.02 eV


Reactant: CC([SiH3])C#N.CCC/N=C\Cl
Product: CC=C=NC(Cl)N([SiH3])CCC
Barrier: 1.34 ± 0.03 eV
Reaction energy: 0.01 ± 0.03 eV

Reactant: CC([SiH3])C#N.CCC/N=C\Cl
Product: CCCNC(Cl)N=C=C(C)[SiH3]
Barrier: 1.62 ± 0.03 eV
Reaction energy: 0.26 ± 0.03 eV

Reactant: CC([SiH3])C#N.CCC/N=C\Cl
Product: CC/C=N/[C@H](Cl)C(=N)[C@H](C)[SiH3]
Barrier: 1.66 ± 0.03 eV
Reaction energy: -0.29 ± 0.03 eV

Reactant: CC([SiH3])C#N.CCC/N=C\Cl
Product: CC/C=N/[C@H](Cl)C(=N)[C@@H](C)[SiH3]
Barrier: 1.72 ± 0.03 eV
Reaction energy: -0.26 ± 0.03 eV

Reactant: CC([SiH3])C#N.CCC/N=C\Cl
Product: CC/C=N/[C@H](Cl)/N=C/[C@H](C)[SiH3]
Barrier: 1.80 ± 0.03 eV
Reaction energy: -0.04 ± 0.03 eV

Reactant: CC([SiH3])C#N.CCC/N=C\Cl
Product: CC/C=N/[C@H](Cl)/N=C/[C@@H](C)[SiH3]
Barrier: 1.85 ± 0.03 eV
Reaction energy: 0.02 ± 0.03 eV

Reactant: CC([SiH3])C#N.CCC/N=C\Cl
Product: CCCN(CCl)[SiH2]C(C)C#N
Barrier: 1.98 ± 0.03 eV
Reaction energy: -1.70 ± 0.03 eV


Reactant: C#CC(O)N([SiH3])COC
Product: C#CC(O)N=C.CO[SiH3]
Barrier: 1.59 ± 0.03 eV
Reaction energy: 0.42 ± 0.03 eV

Reactant: C#CC(O)N([SiH3])COC
Product: C#CC=O.COCN[SiH3]
Barrier: 2.05 ± 0.03 eV
Reaction energy: 0.65 ± 0.03 eV

Reactant: C#CC(O)N([SiH3])COC
Product: C=C=CO.COCN=[SiH2]
Barrier: 2.61 ± 0.03 eV
Reaction energy: 1.82 ± 0.03 eV

Reactant: C#CC(O)N([SiH3])COC
Product: COCN([SiH3])C=C=CO
Barrier: 2.72 ± 0.03 eV
Reaction energy: -0.09 ± 0.03 eV


Reactant: C/C=C/[C@H](CCC)[C@H](O)NC
Product: C/C=C/C(/C=N/C)CCC.O
Barrier: 2.28 ± 0.03 eV
Reaction energy: 0.43 ± 0.03 eV

Reactant: C/C=C/[C@H](CCC)[C@H](O)NC
Product: C/N=C/O.CC/C=C\CCC
Barrier: 2.32 ± 0.03 eV
Reaction energy: 0.51 ± 0.03 eV

Reactant: C/C=C/[C@H](CCC)[C@H](O)NC
Product: CCC[C@H]1[C@@H](CC)O[C@@H]1NC
Barrier: 3.07 ± 0.03 eV
Reaction energy: 0.20 ± 0.03 eV

Reactant: C/C=C/[C@H](CCC)[C@H](O)NC
Product: CN[C@@H](O)[C@@H]1C[C@H](C)[C@H](C)C1
Barrier: 4.51 ± 0.03 eV
Reaction energy: -0.65 ± 0.03 eV


Reactant: CC(=O)[C@H](C)C[C@](C)(N)CN
Product: C[C@@H]1C[C@@](C)(CN)N[C@]1(C)O
Barrier: 1.41 ± 0.03 eV
Reaction energy: -0.24 ± 0.03 eV

Reactant: CC(=O)[C@H](C)C[C@](C)(N)CN
Product: C/C=C/C(C)(N)CN.CC=O
Barrier: 3.52 ± 0.03 eV
Reaction energy: 1.28 ± 0.03 eV

Reactant: CC(=O)[C@H](C)C[C@](C)(N)CN
Product: C[C@@H]1C[C@](C)(N)[C@@H](N)[C@@]1(C)O
Barrier: 3.63 ± 0.03 eV
Reaction energy: -0.03 ± 0.03 eV


Reactant: N=CC(O)(C=O)CN
Product: C=N.N=C/C(O)=C\O
Barrier: 1.76 ± 0.02 eV
Reaction energy: 1.18 ± 0.02 eV

Reactant: N=CC(O)(C=O)CN
Product: C=N.N/C=C(/O)C=O
Barrier: 1.94 ± 0.02 eV
Reaction energy: 0.93 ± 0.02 eV

Reactant: N=CC(O)(C=O)CN
Product: N=CC(=O)CN.[C-]#[O+].[H][H]
Barrier: 2.85 ± 0.03 eV
Reaction energy: 1.17 ± 0.02 eV

Reactant: N=CC(O)(C=O)CN
Product: NC[C@]1(O)C=N[C@H]1O
Barrier: 3.56 ± 0.02 eV
Reaction energy: 0.72 ± 0.02 eV

Reactant: N=CC(O)(C=O)CN
Product: C#N.NCC(O)C=O
Barrier: 3.86 ± 0.02 eV
Reaction energy: 0.50 ± 0.02 eV

Reactant: N=CC(O)(C=O)CN
Product: CN.N=CC(=O)C=O
Barrier: 4.25 ± 0.02 eV
Reaction energy: 1.06 ± 0.02 eV


Reactant: C[C@H]1C(=O)CN1[C@@H](C)N(C)C
Product: C/C=N/C(C)N(C)C.C=C=O
Barrier: 2.36 ± 0.09 eV
Reaction energy: 0.62 ± 0.03 eV

Reactant: C[C@H]1C(=O)CN1[C@@H](C)N(C)C
Product: C=NC(C)N(C)C.CC=C=O
Barrier: 2.58 ± 0.03 eV
Reaction energy: 0.92 ± 0.03 eV

Reactant: C[C@H]1C(=O)CN1[C@@H](C)N(C)C
Product: C[C@H]1[C@@H]2O[C@@H]2N1[C@@H](C)N(C)C
Barrier: 2.63 ± 0.03 eV
Reaction energy: 1.52 ± 0.03 eV

Reactant: C[C@H]1C(=O)CN1[C@@H](C)N(C)C
Product: C=CC(=O)CNC(C)N(C)C
Barrier: 3.04 ± 0.03 eV
Reaction energy: -0.10 ± 0.03 eV

Reactant: C[C@H]1C(=O)CN1[C@@H](C)N(C)C
Product: CC(C)C(=O)C/N=C\N(C)C
Barrier: 4.87 ± 0.09 eV
Reaction energy: -0.52 ± 0.03 eV


Reactant: CC(Cl)C[O+](C)[BH2-]C(N)=S
Product: CC(C)Cl.COBC(N)=S
Barrier: 2.66 ± 0.03 eV
Reaction energy: -1.28 ± 0.03 eV